Lowest calculated barriers found (gas phase, electronic energies; reactants and products apart; closed-shell steps only; from a machine-learned potential)

{
  "reactant": "SNC#CN/N=C/CCl",
  "reactions_kcal_mol": [
    {
      "product": "SNC1=[C-][NH+]=NC1CCl",
      "barrier": 27,
      "reaction_energy": 1,
      "error": 1,
      "type": "ring closure (ring of 5)"
    },
    {
      "product": "N#CCCl.N=C=CNS",
      "barrier": 31,
      "reaction_energy": -22,
      "error": 1
    },
    {
      "product": "N#CCCl.N=C[C]NS",
      "barrier": 43,
      "reaction_energy": -2,
      "error": 1
    },
    {
      "product": "C=C/N=N/C#CNS.Cl",
      "barrier": 52,
      "reaction_energy": 19,
      "error": 1,
      "type": "loss of hydrogen chloride"
    }
  ]
}

* * *

{
  "reactant": "C[C@@]1(F)C[C@@H]2C(=O)[C@@H]21",
  "reactions_kcal_mol": [
    {
      "product": "CC1(F)C=CC1.[C-]#[O+]",
      "barrier": 36,
      "reaction_energy": -12,
      "error": 1,
      "type": "retro-[2+1] cycloaddition"
    }
  ]
}

* * *

{
  "reactant": "CCC(/C=C/OC)OC",
  "reactions_kcal_mol": [
    {
      "product": "C=O.CC/C=C/COC",
      "barrier": 51,
      "reaction_energy": 16,
      "error": 1,
      "type": "loss of formaldehyde"
    },
    {
      "product": "C=O.CC/C=C\\COC",
      "barrier": 53,
      "reaction_energy": 18,
      "error": 1,
      "type": "loss of formaldehyde"
    }
  ]
}

* * *

{
  "reactant": "CC(C)NCC#N",
  "reactions_kcal_mol": [
    {
      "product": "C=NC(C)C.[C-]#[NH+]",
      "barrier": 53,
      "reaction_energy": 39,
      "error": 1
    },
    {
      "product": "C=C=N.CC(C)=N",
      "barrier": 67,
      "reaction_energy": 34,
      "error": 1
    },
    {
      "product": "C=CC.N#CCN",
      "barrier": 75,
      "reaction_energy": 21,
      "error": 1,
      "type": "loss of propene"
    },
    {
      "product": "CC1(C)N[C]CN1",
      "barrier": 76,
      "reaction_energy": 31,
      "error": 1
    },
    {
      "product": "CC1CC(=N)CN1",
      "barrier": 95,
      "reaction_energy": 0,
      "error": 1
    },
    {
      "product": "C.C/C=N\\CC#N",
      "barrier": 102,
      "reaction_energy": 18,
      "error": 1,
      "type": "loss of methane"
    },
    {
      "product": "CC1(C)NCC1=N",
      "barrier": 103,
      "reaction_energy": 18,
      "error": 1
    }
  ]
}

* * *

{
  "reactant": "CN[C@@H]1BCC[C@H]1OC",
  "reactions_kcal_mol": [
    {
      "product": "COC1CC[BH-]2C1[NH+]2C",
      "barrier": 7,
      "reaction_energy": -13,
      "error": 1,
      "type": "ring closure (ring of 3)"
    }
  ]
}

* * *

{
  "reactant": "C#CC#CC.N#CC=C=CN",
  "reactions_kcal_mol": [
    {
      "product": "C#CC1=C(C)/C(=C\\C#N)C1N",
      "barrier": 21,
      "reaction_energy": -49,
      "error": 1,
      "type": "[2+2] cycloaddition"
    },
    {
      "product": "C#CC(=C=C)C(=N)C=C=CN",
      "barrier": 40,
      "reaction_energy": -4,
      "error": 1,
      "type": "addition"
    },
    {
      "product": "C=C=C=C(C)C(N)=C=CC#N",
      "barrier": 60,
      "reaction_energy": -32,
      "error": 1,
      "type": "addition"
    }
  ]
}

* * *

{
  "reactant": "CC1=CCC(C)(N=O)C1=O",
  "reactions_kcal_mol": [
    {
      "product": "CC(=C=O)C1CC(C)=NO1",
      "barrier": 34,
      "reaction_energy": 0,
      "error": 1,
      "type": "[3,7] sigmatropic shift"
    },
    {
      "product": "C=C1CC=C(C)C1=O.N=O",
      "barrier": 44,
      "reaction_energy": 27,
      "error": 1
    },
    {
      "product": "C=CC1(C)ON=C(C)C1=O",
      "barrier": 50,
      "reaction_energy": -7,
      "error": 1,
      "type": "[3,3] sigmatropic shift"
    },
    {
      "product": "CC1=C[C@@H]2N(O)[C@]2(C)C1=O",
      "barrier": 54,
      "reaction_energy": 9,
      "error": 2
    },
    {
      "product": "CC1=C(O)C(C)(N=O)C=C1",
      "barrier": 103,
      "reaction_energy": 16,
      "error": 1,
      "type": "[1,5] hydrogen shift"
    }
  ]
}

* * *

{
  "reactant": "C[C@@](N)(Cl)[C@@H](CF)NN",
  "reactions_kcal_mol": [
    {
      "product": "CC(=N)C(CF)NN.Cl",
      "barrier": 21,
      "reaction_energy": 14,
      "error": 1,
      "type": "loss of hydrogen chloride"
    },
    {
      "product": "C/C(N)=C(\\CF)NN.Cl",
      "barrier": 23,
      "reaction_energy": 17,
      "error": 1,
      "type": "loss of hydrogen chloride"
    },
    {
      "product": "C=C(N)C(CF)NN.Cl",
      "barrier": 27,
      "reaction_energy": 19,
      "error": 1,
      "type": "loss of hydrogen chloride"
    },
    {
      "product": "CC(N)(Cl)C(=N)CF.N",
      "barrier": 68,
      "reaction_energy": -12,
      "error": 1,
      "type": "loss of ammonia"
    },
    {
      "product": "C=C(NN)C(C)(N)Cl.F",
      "barrier": 70,
      "reaction_energy": 6,
      "error": 1,
      "type": "loss of hydrogen fluoride"
    }
  ]
}

* * *

{
  "reactant": "CC(C)CN=[N+]=[N-].[CH2-][S+](C)C",
  "reactions_kcal_mol": [
    {
      "product": "C=NCC(C)C.CSC.N#N",
      "barrier": 35,
      "reaction_energy": -97,
      "error": 1,
      "type": "loss of nitrogen"
    }
  ]
}

* * *

{
  "reactant": "C=NOC(N(C)N)N(C)NC",
  "reactions_kcal_mol": [
    {
      "product": "C#N.CNN(C)C(O)N(C)N",
      "barrier": 60,
      "reaction_energy": -26,
      "error": 2,
      "type": "loss of hydrogen cyanide"
    },
    {
      "product": "C=N.C=NOC(NC)N(C)N",
      "barrier": 72,
      "reaction_energy": -4,
      "error": 1
    }
  ]
}

* * *

{
  "reactant": "Nc1on(F)osc1N",
  "reactions_kcal_mol": [
    {
      "product": "NC(=O)C(N)=S.O=NF",
      "barrier": 1,
      "reaction_energy": -85,
      "error": 1,
      "type": "retro-[4+2] cycloaddition"
    }
  ]
}

* * *

{
  "reactant": "C=NC(=S)C(=O)OCO",
  "reactions_kcal_mol": [
    {
      "product": "O=C(OCO)C1=NCS1",
      "barrier": 21,
      "reaction_energy": -3,
      "error": 1,
      "type": "ring closure (ring of 4)"
    },
    {
      "product": "C=NC(=S)C(=O)O.C=O",
      "barrier": 24,
      "reaction_energy": 17,
      "error": 1,
      "type": "loss of formaldehyde"
    },
    {
      "product": "C=NC1(S)OCOC1=O",
      "barrier": 39,
      "reaction_energy": -2,
      "error": 1
    }
  ]
}